Isomers by computed energy, kcal/mol (gas phase, electronic energies; best shapes found; ±0.6 kcal/mol)

isomer,energy
ClC1CSCSC1,0.0
ClCC1CSCS1,0.9
ClC1CCSCS1,2.0
SCS/C=C/CCl,22.0
SCS/C=C\CCl,22.0
C=C(CCl)SCS,23.3
[CH2-][S+]1SCC1CCl,47.4

isomer,energy
CC(=O)NC1CSCS1,0.0
C/C(O)=N\C1CSCS1,13.9
CC(=N)OC1CSCS1,17.4
C=C(NC(C)=O)SCS,18.8
CSCS/C=N/C(C)=O,21.7
CC(=O)/N=C/CSCS,26.3
C=C(O)NC1CSCS1,27.3
CC1=[NH+]C([S-])CSCO1,46.6
C/C([O-])=N/C1CSC[SH+]1,59.0

isomer,energy
BrC1CSCS1,0.0
BrSC1CSC1,12.6
C=C(Br)SCS,19.2
SCS/C=C/Br,20.5
Br[S+]1[CH-]CSC1,24.5

isomer,energy
C=C1P(C)C1(C)C,0.0
C#CC(C)(C)PC,7.3
C=C1CC1(C)PC,11.1

isomer,energy
C[C@@H](C/N=C/N)[C@H](C)O,0.0
C[C@@H](C/N=C\N)[C@H](C)O,0.5
C[C@H]1CN(CN)O[C@H]1C,36.5
C[C-]1O[NH+](CN)CC1C,107.2

isomer,energy
C[C@]1(N)CN(N)C[C@H]1O,0.0
CC(=N)C(O)CN(C)N,10.5
C=C(N)C(O)CN(C)N,14.5
C=C([NH3+])[C-](O)CN(C)N,75.7